Partners for CC(=O)OP(=O)(O)O: lowest computed barriers found (gas phase, no zero-point energy; relative to separate molecules; ±0.04 eV)

- nitrone → CC(=O)OP1(O)(O)OCN(C)O1 (barrier 0.57 eV, reaction energy -0.23 eV)
- hydrogen peroxide → CC(=O)OP(O)(O)(O)OO (barrier 0.67 eV, reaction energy 0.04 eV)
- methyl azide → CN1N=NOC1(C)OP(=O)(O)O (barrier 0.88 eV, reaction energy 0.47 eV)
- cyclopentadiene → CC(=O)OP(=O)(O)OC1C=CCC1 (barrier 0.90 eV, reaction energy -0.46 eV)
- imidazole → CC(=O)OP(O)(O)(O)n1ccnc1 (barrier 1.23 eV, reaction energy 0.72 eV)
- vinyl alcohol → CC(=O)OP(=O)(O)OCCO (barrier 1.55 eV, reaction energy -0.54 eV)